Calculated reaction energies (gas phase, electronic energies; reactants and products apart; closed-shell steps only; machine-learned potential)

reaction, reaction energy (kJ/mol)
C=NOC1=CC1.O=C1S[C@H]2C[C@@H]12 -> C=NO[C@H]1C[C@@H]1OC1=C2C[C@@H]2S1 | 81 ± 4
NC12CN(CNO1)C2 -> CN1C[N-]OC(=[NH2+])C1 | 73 ± 2
NC12CN(CNO1)C2 -> N=C1CN(CNO)C1 | 14 ± 2
NC12CN(CNO1)C2 -> NC1OC2(N)CN1C2 | -149 ± 2
NC12CN(CNO1)C2 -> CN1CNOC(=N)C1 | -72 ± 2
CN[C@](C)(O)[C@@H](NO)ON -> CC(=O)C(NO)ON.CN | 60 ± 3
CN[C@](C)(O)[C@@H](NO)ON -> CN[C@](C)(O)[C@@](N)(O)ON | -184 ± 3
CN[C@](C)(O)[C@@H](NO)ON -> C.CNC(=O)C(NO)ON | -17 ± 3
C=C1CC[C@H](C)[C@@]1(C)S -> C[C@H]1CC[C@]2(C)S[C@]12C | -41 ± 3
C=C1CC[C@H](C)[C@@]1(C)S -> C=CCC/C(C)=C(/C)S | 70 ± 3
C=C1CC[C@H](C)[C@@]1(C)S -> C=CCCC(C)C(C)=S | 60 ± 3
C=C1CC[C@H](C)[C@@]1(C)S -> C=C(CCCC)C(C)=S | 45 ± 3
C=C1CC[C@H](C)[C@@]1(C)S -> C/C=C/C/C(C)=C(/C)S | 60 ± 3
C=C1CC[C@H](C)[C@@]1(C)S -> C[C@H]1[C@H]2C[C@@]2(C)[C@]1(C)S | 106 ± 3
C=C1CC[C@H](C)[C@@]1(C)S -> C[C@]12CC[C@H](C1)[C@@]2(C)S | 38 ± 3
BCOCN=C.BrC1=C2CC12 -> BCOC/N=C\C1CC=C1Br | -319 ± 3
BCOCN=C.BrC1=C2CC12 -> BCOCNC[C@]1(Br)C2=C[C@@H]21 | -98 ± 3
ClCN1CCC1Cl -> Cl.ClCN1C=CC1 | 132 ± 2
ClCN1CCC1Cl -> C=CCl.C=NCCl | 92 ± 2
ClCN1CCC1Cl -> C=C.Cl/C=N\CCl | 89 ± 2
ClCN1CCC1Cl -> C=NC(Cl)CCCl | -27 ± 2
ClCN1CCC1Cl -> CC/C(Cl)=N/CCl | -48 ± 2
C=C1ONC1(O)N(O)CC -> C=C(ON)C(=O)N(O)CC | -91 ± 3
C=C1ONC1(O)N(O)CC -> C/C=N\O.CC1=C(O)NO1 | 69 ± 3
C=C1ONC1(O)N(O)CC -> C=C1ON=C1N(O)CC.O | 38 ± 3
CC1=C=C(C)NC=N1 -> CC#C/C(C)=N\C=N | -4 ± 2
CC1=C=C(C)NC=N1 -> C=C1C=C(C)N=CN1 | -167 ± 2
CC1=C=C(C)NC=N1 -> C#N.CC#CC(C)=N | 37 ± 2
CC1=C=C(C)NC=N1 -> Cc1cc(C)ncn1 | -243 ± 2
CN(C)CC#[N+][B-](F)(F)F -> CN(C)C/C(F)=N/B(F)F | 90 ± 3
CN(C)CC#[N+][B-](F)(F)F -> C=C=[NH+][B-](F)(F)F.C=NC | 151 ± 3
CN(C)CC#[N+][B-](F)(F)F -> CN1C[NH+]=C([B-](F)(F)F)C1 | 27 ± 3
CNOC(C)CBr -> C=N.CC(O)CBr | -76 ± 2
CNOC(C)CBr -> Br.C=C(C)ONC | 74 ± 2
CNOC(C)CBr -> CCC(Br)ONC | -10 ± 2
CNOC(C)CBr -> C=CCBr.CNO | 88 ± 2
BrC=C=C1CO1.CPNCO -> CPNCO/C(CBr)=C1/CO1 | -146 ± 3
N=CC1=CCCSC1=C=O -> O=C1N=CC2=CCCSC12 | -70 ± 3
N=CC1=CCCSC1=C=O -> N#CC1=C(C=O)SCCC1 | -68 ± 3
N=CC1=CCCSC1=C=O -> [NH-]/C=C1\CCC=[S+]C1=C=O | 203 ± 9
N=CC1=CCCSC1=C=O -> N/C=C1\C=CCSC1=C=O | 22 ± 3